Isomers by computed energy, kcal/mol (gas phase, no zero-point energy; best shapes found; machine-learned potential, ±0.6 kcal/mol)

O=C1C=C(CCl)C(O)CC1 < CCC(O)=C=C(C=O)CCl < CCC(O)C(=C=C=O)CCl < O=CCCC(O)C#CCCl < OC1=C=C(CCl)C(O)CC1
0, 35, 40, 44, 50

C#CC(=C)/C(C#C)=C(\C)CO < C#C[C@]12OC[C@@]1(C)C(=C)C2=C < C#CC(=C)C(=C=C)OCC=C < C#CC(=C)[C@@]1(C#C)OC[C@@H]1C
0, 2, 9, 11

C/C=C1\CC2(CCCO2)S1 < C/C=C\C(=O)C/C(S)=C\C ≈ CCC(=S)CC1=CCCO1 < C/C=C(/S)CC1=CCCO1 < C/C=C(/S)[C@@H]1[C@H]2CCO[C@H]21
0, 2, 2, 4, 18

CC1=CN(C)CC1 < C/N=C/C1(C)CC1 < CC1C=[N+](C)[CH-]C1 < C[C@@H]1[C@@H]2CN(C)[C@H]12
0, 14, 31, 38

C=C1SB(N)[C@@H]2C[C@H]12 < C=C1CBNSC1=C < C=C1SNB[C@@H]2C[C@H]12 < C=C(S)[C@H]1C[C@H]1B=N < B1NSC2=CCC1C2 < BNSC(=C)C1C=C1
0, 34, 40, 48, 53, 96

CSc1nnn(C)c1S < CSc1[nH]n[n+](C)c1[S-] < CSc1n[nH]n(C)c1=S < C=NC(=S)/C(=N\N)SC < C/N=C1\SC1(N=N)SC < C/N=C1/SC1(N=N)SC < CS/C(N=N)=C1\SN1C
0, 4, 7, 23, 40, 42, 56